Calculated reactions (gas phase, no zero-point energy; reactants and products apart; closed-shell steps only; from a machine-learned potential)

reactant: CN/C=C1\[O:1][CH:2]1Br
product: C/[NH+]=C/C([O-:1])=[CH:2]\Br
bonds: broken O1–C2
barrier: 19 ± 2 kcal/mol
reaction energy: -19 ± 1 kcal/mol

reactant: CN/C=C1\[O:1][CH:2]1Br
product: C/[NH+]=C\C([O-:1])=[CH:2]/Br
bonds: broken O1–C2
barrier: 20 ± 2 kcal/mol
reaction energy: -11 ± 1 kcal/mol

reactant: CN/C=[C:1]1\[O:2][CH:3]1[Br:4]
product: CN/C=[C:1](\[CH:3]=[O:2])[Br:4]
bonds: broken C1–O2, C3–Br4; formed C1–Br4
barrier: 37 ± 1 kcal/mol
reaction energy: -44 ± 1 kcal/mol

reactant: CN/C=[C:1]1\[O:2][CH:3]1[Br:4]
product: CN/C=[C:1](/[CH:3]=[O:2])[Br:4]
bonds: broken C1–O2, C3–Br4; formed C1–Br4
barrier: 44 ± 1 kcal/mol
reaction energy: -43 ± 1 kcal/mol

reactant: CN/[CH:1]=[C:2]1\OC1Br
product: CN[C:1][C@H:2]1O[C@@H]1Br
bonds: broken C1–H3; formed C2–H3
barrier: 56 ± 1 kcal/mol
reaction energy: 19 ± 1 kcal/mol

* * *

reactant: Cl[C:4]#C[C@:3]12C[C@H](CP1)[N:2]2[CH3:1]
product: Cl[CH:4]=C=[C:3]1CC([N:2]=[CH2:1])CP1
bonds: broken C1–H5, N2–C3; formed C4–H5
barrier: 42 ± 1 kcal/mol
reaction energy: -24 ± 1 kcal/mol

reactant: C[N:1]1[C@H]2C[PH:2][C@:3]1(C#CCl)C2
product: C[NH:1]C1C[P:2]=[C:3](C#CCl)C1
bonds: broken N1–C3, P2–H4; formed N1–H4
barrier: 43 ± 1 kcal/mol
reaction energy: -18 ± 1 kcal/mol

* * *

reactant: CC(=S)[C@@:1]1(C)C=C[C@@:2]1(O)C=N
product: CC(=S)/[C:1](C)=C/C=[C:2](/O)C=N
bonds: broken C1–C2
barrier: 20 ± 1 kcal/mol
reaction energy: -21 ± 1 kcal/mol

reactant: CC(=S)[C@@:1]1(C)C=C[C@:2]1(C=N)[OH:3]
product: CC(=S)[CH:1](C)/C=C\[C:2](C=N)=[O:3]
bonds: broken C1–C2, O3–H4; formed C1–H4
barrier: 73 ± 1 kcal/mol
reaction energy: -16 ± 1 kcal/mol

reactant: CC(=S)[C@@]1(C)C=[CH:1][C@:2]1(C=N)[OH:3]
product: CC(=S)C(C)(C=[CH2:1])[C:2](C=N)=[O:3]
bonds: broken C1–C2, O3–H4; formed C1–H4
barrier: 77 ± 1 kcal/mol
reaction energy: -11 ± 1 kcal/mol

* * *

reactant: NC([C:3][O:2]C=[CH2:1])=[NH:4]
product: C([CH3:1])=[O:2].NC1=[C:3]=[N:4]1
bonds: broken O2–C3, N4–H5; formed C1–H5, C3–N4
barrier: 45 ± 1 kcal/mol
reaction energy: 3 ± 1 kcal/mol

reactant: C=CO[C][C:1]([NH2:2])=[NH:3]
product: C=CO[C][C:1]#[N:3].[NH3:2]
bonds: broken C1–N2, N3–H4; formed N2–H4
barrier: 62 ± 1 kcal/mol
reaction energy: 13 ± 1 kcal/mol

reactant: C=C[O:1][C:2]C(N)=[NH:3]
product: C=C[OH:1].NC1=[C:2]=[N:3]1
bonds: broken O1–C2, N3–H4; formed O1–H4, C2–N3
barrier: 65 ± 1 kcal/mol
reaction energy: 13 ± 1 kcal/mol

* * *

reactant: CC(O)(S)[C:1](=[O:2])[PH:3][OH:4]
product: C[C@@](O)(S)[C@@H:1]([OH:2])[P:3]=[O:4]
bonds: broken P3–H5, O4–H6; formed C1–H5, O2–H6
barrier: 30 ± 1 kcal/mol
reaction energy: 2 ± 1 kcal/mol

reactant: C[C:1](C(=O)PO)([OH:2])[SH:3]
product: C[C:1](C(=O)PO)=[S:3].[OH2:2]
bonds: broken C1–O2, S3–H4; formed O2–H4
barrier: 36 ± 1 kcal/mol
reaction energy: 12 ± 1 kcal/mol

reactant: C[C:1](C(=O)PO)([OH:2])[SH:3]
product: C[C:1](C(=O)PO)=[O:2].[SH2:3]
bonds: broken C1–S3, O2–H4; formed S3–H4
barrier: 52 ± 1 kcal/mol
reaction energy: 12 ± 1 kcal/mol

reactant: CC(S)([OH:1])[C:2](PO)=[O:3]
product: C[C@]1(S)[O:1][C@@:2]1(PO)[OH:3]
bonds: broken O1–H4; formed O1–C2, O3–H4
barrier: 52 ± 1 kcal/mol
reaction energy: 19 ± 1 kcal/mol

reactant: CC(O)(S)[C:1](=[O:2])[PH:3]O
product: C[C@@](O)(S)[C@@H:1]1[O:2][P:3]1O
bonds: broken P3–H4; formed C1–H4, O2–P3
barrier: 54 ± 2 kcal/mol
reaction energy: -5 ± 1 kcal/mol

reactant: CC(O)(S)C(=[O:1])[PH:2]O
product: CC(O)(S)/C([OH:1])=[P:2]\O
bonds: broken P2–H3; formed O1–H3
barrier: 55 ± 1 kcal/mol
reaction energy: 11 ± 1 kcal/mol

* * *

reactant: COC(=O)C(=[CH2:1])[C:2](=N)[N:3](Cl)[CH3:4]
product: COC(=O)C([CH3:1])=[C:2]=N.Cl[N:3]=[CH2:4]
bonds: broken C2–N3, C4–H5; formed C1–H5
barrier: 54 ± 1 kcal/mol
reaction energy: 22 ± 1 kcal/mol

reactant: C=C(C(=N)[N:1]([CH3:2])[Cl:3])C(=O)OC
product: C=C(C(=N)[N:1]=[CH2:2])C(=O)OC.[ClH:3]
bonds: broken N1–Cl3, C2–H4; formed Cl3–H4
barrier: 61 ± 2 kcal/mol
reaction energy: -8 ± 1 kcal/mol

reactant: C=[C:1](C(OC)=[O:4])[C:2](N(C)Cl)=[NH:3]
product: C=[C:1]=C(OC)[OH:4].CN(Cl)[C:2]#[N:3]
bonds: broken C1–C2, N3–H5; formed O4–H5
barrier: 70 ± 1 kcal/mol
reaction energy: 66 ± 1 kcal/mol

reactant: CN(Cl)C(C(C(=O)O[CH3:3])=[CH2:1])=[NH:2]
product: CN(Cl)/C(=C1\C(=O)O[CH2:3][CH2:1]1)[NH2:2]
bonds: broken C3–H4; formed C1–C3, N2–H4
barrier: 72 ± 1 kcal/mol
reaction energy: -13 ± 1 kcal/mol

reactant: C=[C:1](C(=O)OC)[C:2](N(C)Cl)=[NH:3]
product: C=[CH:1]C(=O)OC.CN(Cl)[C:2]#[N:3]
bonds: broken C1–C2, N3–H4; formed C1–H4
barrier: 103 ± 1 kcal/mol
reaction energy: 22 ± 1 kcal/mol

* * *

reactant: C[N:3]1SC[O:4]1.O=[C:1]1C(O)(F)[S:2]1
product: C/[N:3]=[S+]/C[O:4][C:1](=O)C(O)(F)[S-:2]
bonds: broken C1–S2, N3–O4; formed C1–O4
barrier: 14 ± 1 kcal/mol
reaction energy: -38 ± 2 kcal/mol

* * *

reactant: CC(=C=C[CH:1]([NH2:2])[F:3])C=S
product: CC(=C=C[CH:1]=[NH:2])C=S.[FH:3]
bonds: broken C1–F3, N2–H4; formed F3–H4
barrier: 44 ± 1 kcal/mol
reaction energy: 15 ± 1 kcal/mol

reactant: CC(=C=[CH:1][CH:2](N)[F:3])C=S
product: CC(=C=[C:1]=[CH:2]N)C=S.[FH:3]
bonds: broken C1–H4, C2–F3; formed F3–H4
barrier: 50 ± 1 kcal/mol
reaction energy: 19 ± 1 kcal/mol

* * *

reactant: C[CH:3](/N=[C:4](\C)C#N)[S:2][CH3:1]
product: C/[CH:3]=N\[CH:4](C)C#N.[CH2:1]=[S:2]
bonds: broken C1–H5, S2–C3; formed C4–H5
barrier: 51 ± 1 kcal/mol
reaction energy: 28 ± 1 kcal/mol

* * *

reactant: C=[C:1]=C/C(C)=C(/C)[N:2](C)[C:3]#N
product: C=[C:1](/C=C(C)\C(C)=[N:2]\C)[C:3]#N
bonds: broken N2–C3; formed C1–C3
barrier: 31 ± 1 kcal/mol
reaction energy: -24 ± 1 kcal/mol

reactant: CN(C#N)/C(=[C:3](/C)C=[C:2]=[CH2:1])[CH3:4]
product: CN(C#N)C([C:3]1(C)C=[C:2]1[CH3:1])=[CH2:4]
bonds: broken C4–H5; formed C1–H5, C2–C3
barrier: 61 ± 1 kcal/mol
reaction energy: 15 ± 1 kcal/mol

reactant: C=C=C/C([CH3:1])=[C:2](/C)N(C)C#N
product: C=C=CC(=[CH2:1])[CH:2](C)N(C)C#N
bonds: broken C1–H3; formed C2–H3
barrier: 78 ± 1 kcal/mol
reaction energy: 2 ± 1 kcal/mol

reactant: C=[C:1]=C/C(C)=[C:2](/C)N(C#N)[CH3:3]
product: C=[C:1]1C=C(C)[CH:2](C)N(C#N)[CH2:3]1
bonds: broken C3–H4; formed C1–C3, C2–H4
barrier: 85 ± 2 kcal/mol
reaction energy: -35 ± 1 kcal/mol

* * *

reactant: C1=N[NH:2]C[CH:1]=N1
product: C1=N[CH2:1]C[N:2]=N1
bonds: broken N2–H3; formed C1–H3
barrier: 49 ± 1 kcal/mol
reaction energy: 10 ± 1 kcal/mol

reactant: C1=NC=N[NH:1][CH2:2]1
product: C(/N=C\N=[NH:1])=[CH2:2]
bonds: broken N1–C2
barrier: 50 ± 1 kcal/mol
reaction energy: 22 ± 1 kcal/mol

reactant: C1=NN[CH2:2][CH:1]=N1
product: C1=N[CH2:1][CH:2]=[NH+][N-]1
bonds: broken C2–H3; formed C1–H3
barrier: 54 ± 1 kcal/mol
reaction energy: 12 ± 1 kcal/mol

reactant: C1=NC=[N:1]N[CH2:2]1
product: C1=NC=[CH:2]N[NH:1]1
bonds: broken C2–H3; formed N1–H3
barrier: 56 ± 1 kcal/mol
reaction energy: 8 ± 1 kcal/mol

reactant: C1=NC=[N:1][NH:2]C1
product: C1=N[CH-][NH+:1]=[N:2]C1
bonds: broken N2–H3; formed N1–H3
barrier: 59 ± 1 kcal/mol
reaction energy: 13 ± 1 kcal/mol

reactant: C1=N[CH:1]=[N:2]NC1
product: C1=N[C:1][NH:2]NC1
bonds: broken C1–H3; formed N2–H3
barrier: 82 ± 1 kcal/mol
reaction energy: 42 ± 1 kcal/mol

* * *

reactant: CNOC(C)C(N[OH:2])=[C:1]=CP
product: CNOC(C)C(=[NH+]/[O-:2])/[CH:1]=C/P
bonds: broken O2–H3; formed C1–H3
barrier: 24 ± 1 kcal/mol
reaction energy: -20 ± 1 kcal/mol

reactant: CC(O[NH:1]C)C(NO)=[C:2]=CP
product: CC(O[N-:1]C)C(=[NH+]\O)/[CH:2]=C/P
bonds: broken N1–H3; formed C2–H3
barrier: 37 ± 1 kcal/mol
reaction energy: 23 ± 2 kcal/mol

reactant: CNOC(C)C(=[C:1]=CP)[NH:2]O
product: CNOC(C)C(/[CH:1]=C/P)=[N:2]\O
bonds: broken N2–H3; formed C1–H3
barrier: 49 ± 1 kcal/mol
reaction energy: -25 ± 1 kcal/mol

reactant: CNOC(C)C(=C=[CH:1]P)[NH:2][OH:3]
product: CNOC(C)C(C#[C:1]P)=[NH:2].[OH2:3]
bonds: broken C1–H4, N2–O3; formed O3–H4
barrier: 52 ± 2 kcal/mol
reaction energy: -27 ± 1 kcal/mol

reactant: CC(C(=C=CP)NO)[O:3][NH:2][CH3:1]
product: CC(C(=C=CP)NO)[OH:3].[CH2:1]=[NH:2]
bonds: broken C1–H4, N2–O3; formed O3–H4
barrier: 62 ± 1 kcal/mol
reaction energy: -16 ± 1 kcal/mol

reactant: CNO[CH:1]([CH3:2])[C:3](=C=[CH:4]P)NO
product: CNO[CH:1]=[CH2:2].ON[C:3]#C[CH2:4]P
bonds: broken C1–C3, C2–H5; formed C4–H5
barrier: 66 ± 1 kcal/mol
reaction energy: 35 ± 1 kcal/mol